Calculated barriers for different R in [R]C=CC=O with hydrogen chloride (addition) (electronic energies, gas phase; relative to separate molecules; lowest routes found; machine-learned potential)

R = propargyl: C#CC/C=C/C=O.Cl → C#CCC(Cl)/C=C\O

R,barrier / kJ/mol,reaction energy / kJ/mol
trimethylsilyl,41 ± 3,-39 ± 3
propargyl,43 ± 2,-36 ± 2
tert-butyl,44 ± 3,-32 ± 3
H,59 ± 2,-37 ± 1
4-pyridyl,50 ± 3,-19 ± 3
cyclopropyl,42 ± 2,-34 ± 2
amino,-4 ± 2,-19 ± 2